Computed activation energies (electronic energies, gas phase; from a machine-learned potential, ±3 kJ/mol)

# C/C=C(/N)C1=C(C)OC1
  C=C(C(C)=O)/C(N)=C\C   barrier 118 kJ/mol
  C=C1OC/C1=C(\N)CC   barrier 168 kJ/mol
  C/C=C1/[NH2+]C/C1=C(/C)[O-]   barrier 171 kJ/mol
  CCC(=N)C1=C(C)OC1   barrier 255 kJ/mol